Loss of nitrogen, calculated (gas phase, no zero-point energy; products apart; closed-shell steps only)

(reaction energy, barrier; kcal/mol)
- C/N=N\SC[C@H](N)[C@H](C)S → CSC[C@H](N)[C@H](C)S.N#N: -53.2 ± 0.7, 38.4 ± 2.1
- C/C(=C/O)SCN=N → N#N.[CH2-][SH+]/C(C)=C\O: 9.8 ± 0.6, 32.3 ± 0.6
- CO[C@H](O)[C@@H](C)N=N → CCC(O)OC.N#N: -52.5 ± 0.6, 71.2 ± 0.6
- C[C@H]1N=N[C@@](F)([C@H](N)S)C1=O → C/C=C1\O[C@]1(F)[C@H](N)S.N#N: -11.8 ± 0.8, 45.6 ± 2.1